Calculated reactions (gas phase, electronic energies; products apart; closed-shell steps only)

reactant: C[P:3]([C@H:2]1CC[C@H]([SiH3])C1=[O:1])[CH3:4]
product: C[P:3]=[CH2:4].[SiH3]C1CC[CH:2]=C1[OH:1]
bonds: broken C2–P3, C4–H5; formed O1–H5
barrier: 51 ± 1 kcal/mol
reaction energy: +45 ± 1 kcal/mol

reactant: CP(C)[C@H]1CC[C@H:2]([SiH3])C1=[O:1]
product: CP(C)C1CC[C:2]([SiH3])=C1[OH:1]
bonds: broken C2–H3; formed O1–H3
barrier: 69 ± 1 kcal/mol
reaction energy: +9 ± 1 kcal/mol

reactant: CP(C)[C@H:2]1CC[C@H]([SiH3])C1=[O:1]
product: CP(C)[C:2]1=C([OH:1])C([SiH3])CC1
bonds: broken C2–H3; formed O1–H3
barrier: 72 ± 1 kcal/mol
reaction energy: +8 ± 1 kcal/mol

reactant: CP(C)[C@H]1CC[C@H:2]([SiH3:3])[C:1]1=O
product: CP(C)C(CC[CH:2]=[SiH2:3])[CH:1]=O
bonds: broken C1–C2, Si3–H4; formed C1–H4
barrier: 74 ± 1 kcal/mol
reaction energy: +44 ± 1 kcal/mol

reactant: CP(C)[C@H:2]1CC[C@H:3]([SiH3])[C:1]1=O
product: CP(C)[CH2:2]CC[C:3]([SiH3])=[C:1]=O
bonds: broken C1–C2, C3–H4; formed C2–H4
barrier: 84 ± 1 kcal/mol
reaction energy: +17 ± 1 kcal/mol

reactant: CS(=O)C1CC[CH:2](B(O)O)C1=[O:1]
product: CS(=O)C1CC[C:2](B(O)O)=C1[OH:1]
bonds: broken C2–H3; formed O1–H3
barrier: 30 ± 1 kcal/mol
reaction energy: +2 ± 1 kcal/mol

reactant: CS([CH:1]1CCC(B(O)O)C1=O)=[O:2]
product: C[S+]([C:1]1=C([O-])C(B(O)O)CC1)[OH:2]
bonds: broken C1–H3; formed O2–H3
barrier: 52 ± 1 kcal/mol
reaction energy: +19 ± 1 kcal/mol

reactant: O=C1C(B(O)O)CCC1S([CH3:1])=[O:2]
product: O=C1C(B(O)O)CCC1[S+]([CH2-:1])[OH:2]
bonds: broken C1–H3; formed O2–H3
barrier: 53 ± 1 kcal/mol
reaction energy: +30 ± 1 kcal/mol

reactant: OB(O)C1CCC(S([CH3:3])=[O:4])[C:2]1=[O:1]
product: OB(O)C1CCC2[S+]([CH2-:3])[O:4][C:2]12[OH:1]
bonds: broken C3–H5; formed O1–H5, C2–O4
barrier: 64 ± 1 kcal/mol
reaction energy: +29 ± 1 kcal/mol

reactant: CS(=O)[CH:2]1CCC(B(O)O)C1=[O:1]
product: CS(=O)[C:2]1=C([OH:1])C(B(O)O)CC1
bonds: broken C2–H3; formed O1–H3
barrier: 76 ± 1 kcal/mol
reaction energy: +6 ± 1 kcal/mol

reactant: C=C[C@H]1CC[C@@H:2]([CH2:3][NH2:4])C1=[O:1]
product: C=CC1CC[CH:2]=C1[OH:1].[CH2:3]=[NH:4]
bonds: broken C2–C3, N4–H5; formed O1–H5
barrier: 47 ± 1 kcal/mol
reaction energy: +35 ± 1 kcal/mol

reactant: C=C[C@H:2]1CC[C@@H](CN)C1=[O:1]
product: C=C[C:2]1=C([OH:1])C(CN)CC1
bonds: broken C2–H3; formed O1–H3
barrier: 73 ± 1 kcal/mol
reaction energy: 0 ± 1 kcal/mol

reactant: NC[C@H]1C(=O)[C@@H]([CH:2]=[CH2:3])C[CH2:1]1
product: NC[C@H]1C(=O)[C@@H]2C[C@H:1]1[C@H:2]2[CH3:3]
bonds: broken C1–H4; formed C1–C2, C3–H4
barrier: 74 ± 2 kcal/mol
reaction energy: +10 ± 1 kcal/mol

reactant: C=C[C@H]1CC[C@@H:2](CN)C1=[O:1]
product: C=CC1CC[C:2](CN)=C1[OH:1]
bonds: broken C2–H3; formed O1–H3
barrier: 79 ± 1 kcal/mol
reaction energy: +7 ± 1 kcal/mol

reactant: O=C1[C@@H](C(F)F)CC[C@@H]1[C@H:1]1[CH2:2][O:3]1
product: O=C1[C@@H](C(F)F)CC[C@@H]1[C:1]([CH3:2])=[O:3]
bonds: broken C1–H4, C2–O3; formed C2–H4
barrier: 60 ± 2 kcal/mol
reaction energy: -29 ± 1 kcal/mol

reactant: CC(C)(C)[C@@H]1C[CH2:2][C@@H:1]([O:3]C(F)(F)F)C1=O
product: CC(C)(C)C1C[CH:2]=[CH:1]C1=O.FC(F)(F)[OH:3]
bonds: broken C1–O3, C2–H4; formed O3–H4
barrier: 62 ± 1 kcal/mol
reaction energy: +7 ± 1 kcal/mol

reactant: C[C:2](C)([C@@H:1]1CC[C@@H](OC(F)(F)F)C1=O)[CH3:3]
product: C[C:2](C)=[C:1]1CCC(OC(F)(F)F)C1=O.[CH4:3]
bonds: broken C1–H4, C2–C3; formed C3–H4
barrier: 95 ± 1 kcal/mol
reaction energy: +16 ± 1 kcal/mol

reactant: O=C1[C@H](C(F)(F)F)C[CH2:2][C@H:1]1[F:3]
product: O=C1C(C(F)(F)F)C[CH:2]=[CH:1]1.[FH:3]
bonds: broken C1–F3, C2–H4; formed F3–H4
barrier: 61 ± 1 kcal/mol
reaction energy: +4 ± 1 kcal/mol

reactant: O=C1[C@H](F)CC[C@H:1]1[C:2](F)(F)[F:3]
product: O=C1C(F)CC[C:1]1=[C:2](F)F.[FH:3]
bonds: broken C1–H4, C2–F3; formed F3–H4
barrier: 71 ± 1 kcal/mol
reaction energy: +27 ± 1 kcal/mol

reactant: F[C@@H]1CC[C@@H:2](C(F)(F)F)C1=[O:1]
product: FC1CC[C:2](C(F)(F)F)=C1[OH:1]
bonds: broken C2–H3; formed O1–H3
barrier: 75 ± 1 kcal/mol
reaction energy: +4 ± 1 kcal/mol

reactant: O=[C:1]1[C@H](C(F)(F)F)C[CH2:3][C@H:2]1[F:4]
product: O=[C:1](C(C[CH:3]=[CH2:2])C(F)(F)F)[F:4]
bonds: broken C1–C2, C2–F4, C3–H5; formed C1–F4, C2–H5
barrier: 79 ± 1 kcal/mol
reaction energy: +3 ± 1 kcal/mol

reactant: FC(F)(F)[C@@H]1CC[C@@H:2](F)C1=[O:1]
product: FC(F)(F)C1CC[C:2](F)=C1[OH:1]
bonds: broken C2–H3; formed O1–H3
barrier: 84 ± 1 kcal/mol
reaction energy: +7 ± 1 kcal/mol

reactant: O=C1[C@H](C(F)(F)F)[CH2:3][CH2:2][C@H:1]1F
product: O=C(C(C(F)(F)F)[CH:3]=[CH2:2])[CH2:1]F
bonds: broken C1–C2, C3–H4; formed C1–H4
barrier: 88 ± 2 kcal/mol
reaction energy: +22 ± 1 kcal/mol